Ring closure (ring of 4), calculated reaction energy and barrier (electronic energies, gas phase; closed-shell steps only; ±0.5 kcal/mol)

(reaction energy, barrier; kcal/mol)
C=C(O)C(=O)P(C)Br | CP(Br)C1=C(O)CO1 | 33.0 | 63.3
C=C=C(CC)C(C)=C=O | C=C1C(=O)C(C)=C1CC | -17.2 | 22.1
CNC(=C=S)C(C)=O | CNC1=C(C)OC1=S | 19.1 | 24.9
C=C(BCC)/N=C/O | CCBC1=NC(O)C1 | 18.5 | 39.6
C=C/C(=C/OC)C(O)CC | CC[C@H](O)C1=CC[C@H]1OC | 9.3 | 40.6
C=C(C)C(C)=C=S | CC1=C(C)C(=S)C1 | -2.6 | 29.3